Easiest reactions found, calculated (gas phase, electronic energies; relative to separate molecules; products apart, ions in contact; closed-shell steps only; machine-learned potential)

# CC1=C2/C(=C\[S-])[NH+]12

| product | barrier (kcal/mol) | reaction energy (kcal/mol) |
|---|---|---|
| CC1=C(C2=CS2)N1 | 9.3 ± 0.6 | -16.2 ± 0.5 |

* * *

# CC1[C@@H](O)[C@@H]1O.CN=C=C1CC1

| product | barrier (kcal/mol) | reaction energy (kcal/mol) |
|---|---|---|
| C/N=C/C1(O[C@@H]2[C@@H](C)[C@H]2O)CC1 | 53.1 ± 0.9 | -34.8 ± 0.8 |

* * *

# C[C@H]1C[C@@H](C#CCl)[C@@H](C)C1

| product | barrier (kcal/mol) | reaction energy (kcal/mol) |
|---|---|---|
| C=CCC(C)CC=C=CCl | 54.7 ± 0.7 | +13.0 ± 0.7 |
| C[C@H]1[C@H]2/C(=C\Cl)[C@@H]1C[C@@H]2C | 61.7 ± 2.1 | -7.5 ± 0.7 |

* * *

# C#CC#CC(C)(C)OF

| product | barrier (kcal/mol) | reaction energy (kcal/mol) |
|---|---|---|
| C#CC#COC(C)(C)F | 44.5 ± 2.1 | -68.9 ± 0.6 |
| C#CC#CF.CC(C)=O | 45.0 ± 2.1 | -46.0 ± 0.6 |
| C#CC#CC(C)(F)OC | 47.0 ± 0.8 | -70.0 ± 0.6 |

* * *

# CCC[C@@H]1C[C@H]1C#CSON

| product | barrier (kcal/mol) | reaction energy (kcal/mol) |
|---|---|---|
| CCC[C@@H]1C[C@H]1C#C[S-].[NH2+]=O | 24.6 ± 2.1 | +19.1 ± 2.1 |
| CCC/C=C/C=C=CSON | 87.5 ± 2.1 | -6.9 ± 0.8 |

* * *

# CC1(N=C=C=CN)C=CC1

| product | barrier (kcal/mol) | reaction energy (kcal/mol) |
|---|---|---|
| CC1=CC(/C(C#N)=C\N)C1 | 21.4 ± 0.7 | -45.0 ± 0.7 |
| C=C1C=CC1.N#C/C=C/N | 36.2 ± 0.8 | -16.1 ± 0.7 |
| CC1(N=C=CC=N)C=CC1 | 44.0 ± 0.7 | -14.1 ± 0.7 |

* * *

# F[C@@H]1[C@H]2NCN[C@@H]12

| product | barrier (kcal/mol) | reaction energy (kcal/mol) |
|---|---|---|
| FCC1C=NCN1 | 63.1 ± 0.6 | -21.5 ± 0.5 |
| F/C=C1/CNCN1 | 64.6 ± 0.7 | -14.6 ± 0.5 |
| C=N[C@@H]1[C@H](N)[C@H]1F | 68.4 ± 0.5 | +5.2 ± 0.5 |
| C=NCC(F)C=N | 77.7 ± 0.6 | -8.3 ± 0.5 |
| C1=C2NCNC12.F | 87.9 ± 0.5 | +49.9 ± 0.5 |

* * *

# NOC(=C=O)CO

| product | barrier (kcal/mol) | reaction energy (kcal/mol) |
|---|---|---|
| C=C(ON)C(=O)O | 45.1 ± 0.6 | -33.5 ± 0.5 |
| NO/C(C=O)=C\O | 48.2 ± 0.5 | -17.2 ± 0.5 |
| C=O.NOC#CO | 57.8 ± 0.5 | +58.6 ± 0.5 |
| N=O.OC#CCO | 60.5 ± 0.6 | +49.1 ± 0.5 |
| NOC1COC1=O | 61.0 ± 0.5 | -20.7 ± 0.5 |
| C=O.NOC=C=O | 64.5 ± 0.5 | +23.8 ± 0.5 |

* * *

# C=C/C(C1=CC1)=C(/C)NC

| product | barrier (kcal/mol) | reaction energy (kcal/mol) |
|---|---|---|
| C/C=C(C1=CC1)\C(C)=N\C | 27.1 ± 0.7 | -1.5 ± 0.7 |

* * *

# CC1(Br)CCCN(O)C1

| product | barrier (kcal/mol) | reaction energy (kcal/mol) |
|---|---|---|
| Br.CC1=CCCN(O)C1 | 50.6 ± 0.7 | +21.1 ± 0.7 |
| Br.CC1=CN(O)CCC1 | 53.9 ± 0.6 | +20.1 ± 0.7 |
| Br.C=C1CCCN(O)C1 | 54.7 ± 0.6 | +23.4 ± 0.7 |
| CC1(Br)C=NCCC1.O | 64.2 ± 0.6 | -21.9 ± 0.7 |
| CC1(Br)CCC=NC1.O | 64.8 ± 0.6 | -23.1 ± 0.6 |
| CC1(Br)CCN(CO)C1 | 87.3 ± 0.7 | -21.8 ± 0.6 |
| CCCC(C)(Br)CN=O | 111.7 ± 0.6 | +21.3 ± 0.7 |

* * *

# CC(C)=C=C1OC1C

| product | barrier (kcal/mol) | reaction energy (kcal/mol) |
|---|---|---|
| CC(=O)C=C=C(C)C | 44.9 ± 2.0 | -37.9 ± 0.3 |
| C=C(C)C#CC(C)O | 50.9 ± 0.3 | -19.2 ± 0.3 |
| CC1C#CC(C)(C)O1 | 53.8 ± 0.4 | +34.8 ± 0.3 |
| C=CC(O)=C=C(C)C | 54.6 ± 0.3 | -22.1 ± 0.3 |
| C=C(C)C#COCC | 71.9 ± 0.3 | -3.2 ± 0.3 |

* * *

# COCC(C=O)C(=O)[SiH3]

| product | barrier (kcal/mol) | reaction energy (kcal/mol) |
|---|---|---|
| COCC1CO[SiH2]C1=O | 45.9 ± 0.6 | -33.8 ± 0.6 |
| COC/C=C/O.O=C=[SiH2] | 49.8 ± 0.6 | +33.4 ± 0.7 |
| COC/C(=C\O)C(=O)[SiH3] | 64.2 ± 0.7 | -3.6 ± 0.6 |
| O=C[C@@H]1COC[C@]1(O)[SiH3] | 83.1 ± 0.6 | -9.1 ± 0.6 |
| C=O.CC(C=O)C(=O)[SiH3] | 90.5 ± 2.1 | +8.4 ± 0.6 |
| C.O=CC(C=O)C(=O)[SiH3] | 90.5 ± 2.1 | +2.3 ± 0.6 |